[R]C(Cl)CCC[O-] (loss of chloride): calculated barriers against R (electronic energies, gas phase; products in contact; lowest routes found)

R = amino: NC(Cl)CCC[O-] → NC1CCCO1.[Cl-]

R,barrier / eV,reaction energy / eV
nitro,0.26 ± 0.03,-2.09 ± 0.03
aminomethyl,0.45 ± 0.02,-1.58 ± 0.02
methylthio,0.36 ± 0.02,-1.62 ± 0.02
cyano,0.19 ± 0.02,-1.82 ± 0.02
fluoro,0.41 ± 0.02,-2.05 ± 0.02
ethynyl,0.23 ± 0.02,-1.66 ± 0.02
2-thienyl,0.30 ± 0.03,-1.74 ± 0.03
vinyl,0.28 ± 0.02,-1.81 ± 0.02
acetamido,0.30 ± 0.03,-2.49 ± 0.03
hydroxy,0.23 ± 0.02,-2.37 ± 0.02
methylsulfonyl,0.49 ± 0.03,-1.65 ± 0.03
2-hydroxyethyl,0.86 ± 0.03,-1.06 ± 0.03
4-cyanophenyl,0.36 ± 0.04,-1.72 ± 0.04
ethyl,0.39 ± 0.02,-1.80 ± 0.02
difluoromethyl,0.35 ± 0.03,-1.96 ± 0.03
cyclopropyl,0.39 ± 0.03,-1.64 ± 0.03
isopropenyl,0.18 ± 0.03,-1.75 ± 0.03
trifluoromethoxy,0.34 ± 0.03,-2.10 ± 0.03
4-chlorophenyl,0.37 ± 0.04,-1.82 ± 0.04
4-fluorophenyl,0.31 ± 0.04,-1.66 ± 0.04
amino,0.44 ± 0.02,-1.64 ± 0.02
methylsulfinyl,0.54 ± 0.03,-1.78 ± 0.03
2-oxopropyl,0.49 ± 0.03,-1.59 ± 0.03
H,0.16 ± 0.02,-1.71 ± 0.02
cyanomethyl,0.33 ± 0.03,-1.69 ± 0.03
fluoromethyl,0.38 ± 0.02,-1.73 ± 0.02
oxiranyl,0.22 ± 0.03,-1.82 ± 0.03
trimethylsilyl,0.17 ± 0.03,-1.54 ± 0.03
tert-butyl,0.41 ± 0.03,-1.84 ± 0.03
4-pyridyl,0.27 ± 0.04,-1.68 ± 0.04
allyl,0.40 ± 0.03,-1.76 ± 0.03
methoxymethyl,0.57 ± 0.03,-1.63 ± 0.03
benzyl,0.30 ± 0.04,-1.59 ± 0.04
methyl,0.26 ± 0.02,-1.68 ± 0.02
chloro,0.62 ± 0.02,-1.90 ± 0.02
isopropyl,0.28 ± 0.03,-1.60 ± 0.03